Calculated reactions and barriers (gas phase, no zero-point energy; relative to separate molecules; products in contact; closed-shell steps only; from a machine-learned potential)

reactant: C#CC1(C)C[S:1][CH2:2]C1=C(C)[CH3:3]
product: C#CC(C)(C[SH:1])C(C(C)=[CH2:3])=[CH2:2]
bonds: broken S1–C2, C3–H4; formed S1–H4
barrier: 281 ± 9 kJ/mol
reaction energy: 79 ± 3 kJ/mol

reactant: C#CC1(C)CSC[C:1]1=[C:2](C)[CH3:3]
product: C#C[C@]1(C)CSC[C@@:1]12[C@H:2](C)[CH2:3]2
bonds: broken C3–H4; formed C1–C3, C2–H4
barrier: 321 ± 9 kJ/mol
reaction energy: 31 ± 3 kJ/mol

reactant: CC(C)=C1CSC[C:3]1([C:2]#[CH:1])[CH3:4]
product: CC(C)=C1CSC[C:3]12[CH:1]=[C:2]2[CH3:4]
bonds: broken C3–C4; formed C1–C3, C2–C4
barrier: 339 ± 9 kJ/mol
reaction energy: 61 ± 3 kJ/mol

---

reactant: CN(C)C[CH2:1][Cl:2].C[S+](C)[CH2-:3]
product: CN(C)C[CH2:1][CH2:3][S+](C)C.[Cl-:2]
bonds: broken C1–Cl2; formed C1–C3
barrier: 128 ± 3 kJ/mol
reaction energy: -174 ± 3 kJ/mol

---

reactant: O=[C:1]1CC[C@H]2O[C@@H:4]1[NH:3][O:2]2
product: O=[C:1]1CCC(O[CH:4]=[NH:3])[O:2]1
bonds: broken C1–C4, O2–N3; formed C1–O2
barrier: 225 ± 3 kJ/mol
reaction energy: -196 ± 3 kJ/mol

reactant: C1C[C:2](=[O:1])[C@@H]2O[C@H]1O[NH:3]2
product: C1C[C@:2]2([OH:1])[C@@H]3O[C@H]1O[N:3]32
bonds: broken N3–H4; formed O1–H4, C2–N3
barrier: 284 ± 9 kJ/mol
reaction energy: 80 ± 3 kJ/mol

reactant: C1C[C@@H]2ON[C@@H:2](O2)C1=[O:1]
product: C1CC2ON[C:2](=C1[OH:1])O2
bonds: broken C2–H3; formed O1–H3
barrier: 298 ± 3 kJ/mol
reaction energy: 144 ± 3 kJ/mol

reactant: O=C1C[CH2:1][C@@H:2]2ON[C@H]1[O:3]2
product: O=C1C[CH:1]=[CH:2]ONC1[OH:3]
bonds: broken C1–H4, C2–O3; formed O3–H4
barrier: 308 ± 3 kJ/mol
reaction energy: 44 ± 3 kJ/mol

reactant: C1[C@@H]2ON[C@@H](O2)C(=[O:1])[CH2:2]1
product: C1[C@@H]2ON[C@@H](O2)C([OH:1])=[CH:2]1
bonds: broken C2–H3; formed O1–H3
barrier: 318 ± 3 kJ/mol
reaction energy: 49 ± 3 kJ/mol

---

reactant: C/C=N/[CH:1]1C=C(C)[CH2:2]1
product: C/C=N/[CH:1]=C/C(C)=[CH2:2]
bonds: broken C1–C2
barrier: 126 ± 2 kJ/mol
reaction energy: -55 ± 2 kJ/mol

reactant: C/C=N/[CH:1]1C=C(C)[CH2:2]1
product: C/C=N/[CH:1]=C\C(C)=[CH2:2]
bonds: broken C1–C2
barrier: 173 ± 3 kJ/mol
reaction energy: -46 ± 2 kJ/mol

reactant: CC1=CC(/[N:2]=C/[CH3:1])C1
product: CC1=CC([NH:2]C=[CH2:1])C1
bonds: broken C1–H3; formed N2–H3
barrier: 283 ± 2 kJ/mol
reaction energy: 19 ± 2 kJ/mol

reactant: CC1=[CH:3][CH:2](/N=[CH:1]/C)C1
product: CC1=[CH:3][CH:1](C)N=[CH:2]C1
bonds: broken C2–C3; formed C1–C3
barrier: 285 ± 9 kJ/mol
reaction energy: -117 ± 2 kJ/mol